Loss of ketene: 6 computed examples (gas phase, no zero-point energy; products apart; closed-shell steps only)

(barrier, reaction energy; kcal/mol)
- C=CC(O)O/C=C\OC(C)=O → C=C=O.C=CC(O)O/C=C\O: 72.5 ± 0.5, 35.6 ± 0.4
- C=NC(F)(C#N)C(C)=O → C=C=O.C=NC(F)=C=N: 69.3 ± 0.6, 51.5 ± 0.6
- C#CO[C@H](CCl)[C@@H](F)N=C → C=C=O.C=NC(F)/C=C\Cl: 37.7 ± 0.7, -16.0 ± 0.7
- C=C(CO)P(C)C(C)=O → C/P=C(/C)CO.C=C=O: 59.0 ± 0.6, 30.7 ± 0.6
- C=CC(O)O/C=C\OC(C)=O → C=C=O.C=CC(O)OCC=O: 65.4 ± 0.4, 30.4 ± 0.5
- C=COC(C=C)c1ccc(N)cc1 → C/C=C/c1ccc(N)cc1.C=C=O: 45.5 ± 0.9, 0.8 ± 0.9